Calculated reactions, lowest barriers found (gas phase, electronic energies; relative to separate molecules; from a machine-learned potential, ±0.7 kcal/mol)

reaction, barrier, reaction energy (kcal/mol)
C=P.O=C(O)CC(=O)O>>CPOC(=O)CC(=O)O,13.7,-33.4
C=P.O=C(O)CC(=O)O>>CPO/C(O)=C\C(=O)O,26.3,-12.2
C=P.O=C(O)CC(=O)O>>O=C(O)CC(=O)OCP,28.8,-13.8
C=P.O=C(O)CC(=O)O>>O=C(O)/C=C(/O)OCP,38.8,8.0
C=P.O=C(O)Cc1ccco1>>O=C(O)C[C@]12C=C[C@H](CP1)O2,8.1,-22.3
C=P.O=C(O)Cc1ccco1>>CPOC(=O)Cc1ccco1,12.4,-33.3
C=P.O=C(O)Cc1ccco1>>O=C(Cc1ccco1)OCP,27.6,-13.6
C=P.O=C(O)Cc1ccco1>>C=PC1(CC(=O)O)C=CCO1,34.4,-5.2
C=P.O=C(O)Cc1ccco1>>C=P[C@H]1C=C[C@H](CC(=O)O)O1,37.6,-6.1
C=P.O=C(O)Cc1ccco1>>C#CC(PC)C(=O)CC(=O)O,69.3,0.6
C=P.O=C(O)CO>>CPOC(=O)CO,13.9,-33.3
C=P.O=C(O)CO>>CPO/C(O)=C\O,29.4,-5.5
C=P.O=C(O)CO>>O=C(CO)OCP,29.4,-13.0
C=P.O=C(O)CO>>OC1(O)COPC1,30.0,-26.8
C=P.O=C(O)CO>>OCC1(O)CPO1,37.6,-13.1
C=P.O=C(O)CO>>O/C=C(/O)OCP,41.6,14.7
C=P.O=C(O)CCC(=O)O>>CPOC(=O)CCC(=O)O,11.2,-34.5
C=P.O=C(O)CCC(=O)O>>O=C(O)CCC(=O)CPO,38.4,-29.2
C=P.O=C(O)CCC(=O)O>>C=POC(O)CCC(=O)O,45.8,-12.6
C=P.O=C(O)CCC(=O)O>>O=C(O)CCC(=O)OCP,47.3,-14.5